[R]C=C[N+](=O)[O-] ([1,3] hydrogen shift): computed barriers against R (electronic energies, gas phase; closed-shell steps only; lowest routes found; ±0.6 kcal/mol)

R = cyanomethyl: N#CC/C=C/[N+](=O)[O-] → N#CCC=C=[N+]([O-])O

barrier, reaction energy (kcal/mol)
dimethylamino: 57.8, +41.6
methylthio: 61.5, +40.4
cyano: 61.8, +38.8
difluoromethyl: 61.9, +38.1
bromo: 62.1, +37.3
dihydroxyboryl: 62.6, +34.6
trifluoromethyl: 62.8, +38.0
cyanomethyl: 63.1, +39.4
ethynyl: 63.2, +40.4
tert-butyl: 63.8, +38.1
ethyl: 63.9, +38.4
cyclopropyl: 64.0, +40.8
H: 64.2, +39.1
propargyl: 64.7, +40.1
cyclobutyl: 64.8, +40.1
methoxymethyl: 65.0, +40.7
trimethylsilyl: 65.2, +36.1
dimethylphosphino: 65.8, +36.9